Isomers by computed energy, kcal/mol (gas phase, electronic energies; best shapes found)

CC/C(N)=N/N(C)P(C)O < CC/C(N)=N/[NH+](C)P(C)[O-] < CCC(N)/N=[N+](/C)P(C)[O-]
0.0, 7.4 ± 0.7, 29.2 ± 0.7

NCC(N)=S < N=C(S)CN < NC1(N)CS1 < NC1(S)CN1 < [NH3+]C1([S-])CN1
0.0, 12.6 ± 0.4, 14.9 ± 0.3, 31.8 ± 0.3, 50.7 ± 0.4

C=C(C)/C=C1\NC1=O < C=C(C)C=C=C=NO < C=C(C)C=C=C1NO1 < C=C(C)/C=C1\C2ON12 < C=C(C)C=C=C1[N-][OH+]1
0.0, 35.0 ± 0.6, 53.4 ± 0.6, 62.3 ± 0.6, 88.5 ± 0.6

C=C1NC(CC=O)=CC1F < C=C(N)C(F)C#CCC=O < C=C(N)C(F)C#C/C=C/O
0.0, 30.1 ± 0.7, 33.9 ± 0.7

FCC1CC=C(S)C1 < CC(=S)[C@H]1C[C@@H]1CF < C=C(/C=C(\C)S)CF < C=C1SC1CCCF < C=C(S)[C@H]1C[C@@H]1CF
0.0, 17.0 ± 0.6, 17.4 ± 0.6, 22.8 ± 0.6, 24.1 ± 0.6

CNc1c[nH]nc1C < CNc1cn[nH]c1C < C/N=C1\CNN=C1C < CNC1=C(C)N=NC1 < C=C1NNC=C1NC
0.0, 1.6 ± 0.6, 16.1 ± 0.6, 21.4 ± 0.6, 30.9 ± 0.6

CBC(CCO)CN(C)C < B[C@H](CCO)[C@H](C)N(C)C < C[BH2-]C(C=[N+](C)C)CCO
0.0, 10.8 ± 0.7, 13.8 ± 0.7

C=C1SC(Br)N(C)C1=N < CN1C[C@H](C#N)S[C@H]1Br < C=C(C#N)SC(Br)NC < CN1CC(=C=N)SC1Br
0.0, 4.0 ± 0.6, 12.9 ± 0.6, 24.4 ± 0.6

CC(=O)CC#[N+][B-](F)(F)F < OC/C=C/C#[N+][B-](F)(F)F < OC/C=C\C#[N+][B-](F)(F)F < F[B-](F)(F)[N+]#CCC1CO1 < C=CC[O+]=C=N[B-](F)(F)F < FB(F)/N=C(\F)CC1CO1 < F[B-](F)(F)[NH+]=C=CC1CO1
0.0, 14.0 ± 0.7, 14.7 ± 0.7, 27.1 ± 0.7, 30.9 ± 0.7, 46.1 ± 0.7, 48.6 ± 0.7

CC(=O)CC(=C=N)CS < CC(=O)CC1[C]NCS1 < CC(=O)CC#CNCS < CC(=O)CC#C[NH2+]C[S-]
0.0, 10.6 ± 0.6, 17.6 ± 0.6, 52.7 ± 0.6